Loss of ethylene: 12 computed examples (electronic energies, gas phase; closed-shell steps only; machine-learned potential)

barrier in kcal/mol
CCC#[NH+]>>C#[NH+].C=C  61.7 ± 0.3
C=N[C@@]1(CC)[C@@H](C)[C@@H]1C(=O)F>>C/N=C1\[C@@H](C)[C@@H]1C(=O)F.C=C  67.3 ± 0.8
CCC(=O)C#CN(CBr)OC>>C=C.CON(C=C=C=O)CBr  49.0 ± 0.8
C[O+]=C1C=CC2(C=C1)CC2C>>C=C.C=C1C=CC(=[O+]C)C=C1  44.2 ± 0.5
C=CC(CO)/C(C)=C(/C)OC>>C=C.CO/C(C)=C(C)\C=C\O  79.8 ± 2.0
CCN=C=NC(=N)CF>>C=C.N=C=NC(=N)CF  66.4 ± 0.6
CCCC#[NH+]>>C=C.C=C=[NH2+]  55.3 ± 0.3
C=C(CC=O)C(Br)OCC>>C=C.C=C(CC=O)C(O)Br  70.3 ± 0.7
CCN=C=NC(=N)CF>>C=C.N#CNC(=N)CF  50.7 ± 0.6
CCOCC1=CBOC=C1>>C=C.OCC1=CBOC=C1  72.3 ± 0.7
C=C[C@@H](NCC)[Si@@H](C)CC>>C=C.CC/N=C/[SiH](C)CC  106.3 ± 0.7
BC/C(C)=C(\C)OC=C>>BCC(=C)C(C)=O.C=C  70.1 ± 0.6